Calculated reactions (gas phase, electronic energies; ±0.6 kcal/mol)

S=C1NCC[C:2]1([NH2:1])[F:3] → S=C1NCC[C:2]1=[NH:1].[FH:3] (loss of hydrogen fluoride): broken N1–H4, C2–F3; formed F3–H4; Ea = 41.2 kcal/mol

N[C:1]1([F:2])C(=S)NC[CH2:3]1 → N[C:1]1=[CH:3]CNC1=S.[FH:2] (loss of hydrogen fluoride): broken C1–F2, C3–H4; formed F2–H4; Ea = 43.1 kcal/mol

NC1(F)CC[NH:1]C1=[S:2] → NC1(F)CC[N:1]=C1[SH:2] ([1,3] hydrogen shift): broken N1–H3; formed S2–H3; Ea = 46.3 kcal/mol

F[C:2]1([NH2:1])CCN[C:3]1=[S:4] → F[C:2](CCN[C:3][SH:4])=[NH:1] (rearrangement): broken N1–H5, C2–C3; formed S4–H5; Ea = 65.6 kcal/mol

FC1([NH2:1])CC[NH:2][C:3]1=S → F[C@]12CC[NH2+:2][C@@:3]1([S-])[NH:1]2 (rearrangement): broken N1–H4; formed N1–C3, N2–H4; Ea = 72.2 kcal/mol

NC1(F)C(=S)[NH:3][CH2:2][CH2:1]1 → NC(F)(C(=S)[N:3]=[CH2:2])[CH3:1] (rearrangement): broken C1–C2, N3–H4; formed C1–H4; Ea = 119.3 kcal/mol